Loss of hydrogen chloride, calculated (electronic energies, gas phase; products apart; closed-shell steps only)

(barrier, reaction energy; kcal/mol)
CCCC(C)(N)Cl>>CCCC(C)=N.Cl  22.6 ± 0.5  17.3 ± 0.5
C[C@@H]1O[C@@](C)(Cl)P1S>>C=C1OC(C)P1S.Cl  38.3 ± 0.6  20.5 ± 0.6
C=C[C@@](Cl)(C#CS)[C@H](F)CC>>C=CC(=C=C=S)C(F)CC.Cl  41.5 ± 0.8  6.0 ± 0.8
C[C@@H](Cl)C(=S)[C@@H](O)S>>C=CC(=S)C(O)S.Cl  57.4 ± 0.6  16.8 ± 0.6
NCC1CCN1Cl>>Cl.NCC1=NCC1  57.7 ± 2.1  -8.5 ± 0.5
CCP(Cl)CC1CO1>>CC/P=C/C1CO1.Cl  64.4 ± 0.6  39.8 ± 0.6